Easiest reactions found, calculated (gas phase, electronic energies; products apart; closed-shell steps only; from a machine-learned potential, ±2 kJ/mol)

Reactions of CCC(C)(C)NC(C)(C)N

| product | barrier (kJ/mol) | reaction energy (kJ/mol) |
|---|---|---|
| C[CH-]C(C)(C)[NH2+]C(C)(C)N | 297 | 296 |
| C=C(C)NC(C)(C)CC.N | 300 | 49 |
| CC.CC(C)=NC(C)(C)N | 420 | 52 |

* * *

Reactions of C[C@H]1CN=C[C@@H]1N

| product | barrier (kJ/mol) | reaction energy (kJ/mol) |
|---|---|---|
| CC1C=CN=C1.N | 254 | 52 |
| CC1=CC=NC1.N | 306 | 31 |
| C[C@H]1CN=[C-][C@@H]1[NH3+] | 312 | 305 |
| C[C@H]1CN[C@@H]2N[C@@H]21 | 323 | 81 |